Isomers, calculated energies in kcal/mol (gas phase, electronic energies; best shapes found; ±0.6 kcal/mol)

| isomer | energy |
|---|---|
| C=C(CC)C(=O)CCN | 0.0 |
| CC/C(CO)=C1\CCN1 | 23.8 |
| CCC1=C(CCN)OC1 | 27.8 |

---

| isomer | energy |
|---|---|
| O=C1SCC(O)C1=O | 0.0 |
| O=C1SC[C@@H]2O[C@]12O | 12.7 |
| O=C1OC(CS)C1=O | 14.1 |
| O=CC(=O)C(O)C=S | 28.5 |
| O=C1[C@@H]2CS[C@@]1(O)O2 | 30.3 |
| O=C=C(O)SCC=O | 33.3 |

---

| isomer | energy |
|---|---|
| CC1(C)NCSC1(C)O | 0.0 |
| CC(=O)SCNC(C)C | 0.7 |
| CC(=O)C(C)(C)NCS | 8.0 |
| C=NC(C)(C)C(C)(O)S | 19.4 |
| C=C(C)C(C)(O)SCN | 20.5 |

---

| isomer | energy |
|---|---|
| NC1[SiH2]N=CS1 | 0.0 |
| [C-]#[N+][SiH2]C(N)S | 14.8 |
| N=C[SiH2]/N=C\S | 20.4 |
| [NH2+]=C[SiH2]/N=C\[S-] | 25.3 |
| N/C=[SiH]/N=C\S | 37.7 |